Easiest reactions found, calculated (gas phase, no zero-point energy; reactants and products apart; closed-shell steps only; machine-learned potential)

Reactions of C=C=C(S)C#CN

| product | barrier (kJ/mol) | reaction energy (kJ/mol) | kind |
|---|---|---|---|
| C=C1C(N)=C=C1S | 189 ± 2 | 41 ± 2 | ring closure (ring of 4) |
| CC1=C(S)C1=C=N | 214 ± 2 | 48 ± 2 |  |
| CC1=C(C#CN)S1 | 220 ± 2 | 26 ± 2 |  |
| C=C1SC1=C=CN | 225 ± 9 | -23 ± 2 |  |
| C#CC(S)=C=CN | 227 ± 2 | -6 ± 2 | [1,5] hydrogen shift |
| C=C=C(S)C=C=N | 303 ± 2 | -57 ± 2 |  |

Reactions of C[C@H](NS)[C@@]1(C)CCC=N1

| product | barrier (kJ/mol) | reaction energy (kJ/mol) | kind |
|---|---|---|---|
| C[C@@H]1NS[C@@H]2CC[C@@]1(C)N2 | 161 ± 3 | -43 ± 3 |  |
| CC1=NC(S)CC1.CC=N | 288 ± 9 | 29 ± 3 |  |
| C/C(CCC=N)=C(\C)NS | 302 ± 3 | 72 ± 3 |  |
| C.CC(NS)C1=NC=CC1 | 344 ± 3 | 80 ± 3 | loss of methane |
| CC[C@@]1(C)N=CSN[C@H]1C | 361 ± 3 | -5 ± 3 |  |
| C/C=N\S.CC1CCC=N1 | 427 ± 3 | 84 ± 3 |  |
| C.CC1(/C=N\S)CCC=N1 | 448 ± 3 | 71 ± 3 | loss of methane |

Reactions of COC(C=O)CO

| product | barrier (kJ/mol) | reaction energy (kJ/mol) | kind |
|---|---|---|---|
| C=O.CO/C=C/O | 169 ± 1 | 125 ± 1 | loss of formaldehyde |
| CO[C@H]1CO[C@@H]1O | 218 ± 1 | 46 ± 1 |  |
| CO/C(=C/O)CO | 244 ± 1 | 25 ± 1 |  |
| C=O.O/C=C/CO | 256 ± 1 | 72 ± 1 | loss of formaldehyde |
| CO.O=C/C=C/O | 320 ± 1 | 30 ± 1 | loss of methanol |
| COCC(O)C=O | 354 ± 1 | -11 ± 1 |  |

Reactions of CC(N)C#CBCN

| product | barrier (kJ/mol) | reaction energy (kJ/mol) | kind |
|---|---|---|---|
| CC(N)C1=CBCN1 | 375 ± 2 | -159 ± 2 |  |

Reactions of C/C=C1/BCS1.FC1=CCC1Cl

| product | barrier (kJ/mol) | reaction energy (kJ/mol) | kind |
|---|---|---|---|
| C/C=C1\SCB1[C@H]1C[C@H](Cl)[C@@H]1F | 10 ± 4 | -156 ± 4 | addition |
| C=CC1(C2(F)CCC2Cl)[BH-]2C[S+]21 | 150 ± 4 | -138 ± 4 |  |

Reactions of CC1CC(=S)C1.CP1=[O+]OC=1[S-]

| product | barrier (kJ/mol) | reaction energy (kJ/mol) | kind |
|---|---|---|---|
| C[C@H]1C=C(S[C@@]2(S)OOP2C)C1 | 110 ± 4 | -9 ± 4 | addition |